[R]C(C=C)NC=CF ([3,3] sigmatropic shift): calculated barriers for 5 substituents R (gas phase, no zero-point energy; lowest routes found; from a machine-learned potential, ±0.7 kcal/mol)

R = cyclobutyl: C=CC(N/C=C\F)C1CCC1 → N=CC(F)C/C=C/C1CCC1

| R | barrier (kcal/mol) | reaction energy (kcal/mol) |
|---|---|---|
| H | 35.5 | -12.3 |
| isopropyl | 41.6 | -9.9 |
| difluoromethyl | 43.1 | -9.3 |
| cyclobutyl | 33.2 | -10.2 |
| acetyl | 37.8 | -13.1 |